Lowest calculated barriers found (electronic energies, gas phase; relative to separate molecules; machine-learned potential, ±0.6 kcal/mol)

Reactant: C[C@@H]1OC(=O)O[C@H]1N
Product: CC(C=N)OC(=O)O
Reaction energy: 10.9 kcal/mol
Barrier: 40.0 kcal/mol

Reactant: C[C@@H]1OC(=O)O[C@H]1N
Product: CC(C=O)OC(N)=O
Reaction energy: 5.1 kcal/mol
Barrier: 54.3 kcal/mol

Reactant: C[C@@H]1OC(=O)O[C@H]1N
Product: C=CC(N)OC(=O)O
Reaction energy: 12.9 kcal/mol
Barrier: 71.2 kcal/mol

Reactant: C[C@@H]1OC(=O)O[C@H]1N
Product: CC(OC=O)C(N)=O
Reaction energy: 0.6 kcal/mol
Barrier: 77.2 kcal/mol

Reactant: C[C@@H]1OC(=O)O[C@H]1N
Product: CCOC(=O)OC=N
Reaction energy: 16.8 kcal/mol
Barrier: 111.0 kcal/mol

* * *

Reactant: Cc1cn[nH]c1S.F[C@@]12C=C[C@@H]1O2
Product: C[C@@]1([C@@H]2C[C@@H]3O[C@@]32F)C=NNC1=S
Reaction energy: -37.7 kcal/mol
Barrier: 19.9 kcal/mol

Reactant: Cc1cn[nH]c1S.F[C@@]12C=C[C@@H]1O2
Product: C[C@]1([C@H]2C[C@@]3(F)O[C@@H]23)C=NNC1=S
Reaction energy: -37.4 kcal/mol
Barrier: 20.0 kcal/mol